Computed reactions, easiest found (gas phase, no zero-point energy; reactants and products apart; closed-shell steps only; ±0.6 kcal/mol)

reaction, barrier, reaction energy (kcal/mol)
CC1CC(O)(O)NO1 -> CC(CC(=O)O)ON | 33.9 | -6.5
CC1CC(O)(O)NO1 -> CC1CC(=O)NO1.O | 41.9 | +1.4
CC1CC(O)(O)NO1 -> CC1CC(O)=NO1.O | 58.0 | +5.8
CC1CC(O)(O)NO1 -> C=CCC(O)(O)NO | 67.0 | +11.4
OC[C@]1(P)C=C[C@H](Cl)O1 -> OCC(=P)/C=C\C(O)Cl | 54.5 | +9.8
OC[C@]1(P)C=C[C@H](Cl)O1 -> O=C(Cl)C/C=C(\P)CO | 71.4 | -6.6
OC[C@]1(P)C=C[C@H](Cl)O1 -> OCCl.Pc1ccco1 | 77.3 | +6.2
CP1CC=CN1.OC(O)CS -> CP1C[C@H](O[C@@H](O)CS)CN1 | 59.3 | -7.7
CP1CC=CN1.OC(O)CS -> CP1C[C@H](O[C@H](O)CS)CN1 | 64.4 | -8.8
CP1CC=CN1.OC(O)CS -> CP1CC(C(O)(O)CS)CN1 | 100.7 | -18.4
C/C(P)=C/NN.CC=C=CC=S -> CC=C=C[C@H](S)[C@H](NN)C(C)=P | 20.4 | -14.9
C/C(P)=C/NN.CC=C=CC=S -> C[C@H](C#CC=S)[C@](C)(P)CNN | 45.8 | -11.5
CN(N)C=C=O.NC1=CC(Cl)N1 -> C[NH+](N)/C=C(/[O-])C1C(=N)NC1Cl | -1.0 | -26.2
CC(=C=CS)/C=C/O -> CC(=C/C=S)/C=C/O | 44.7 | -19.2
CC(=C=CS)/C=C/O -> CC1=C2[SH+]C2C(O)[CH-]1 | 50.8 | +31.4
CC(=C=CS)/C=C/O -> CC1=C(C=S)C(O)C1 | 57.4 | -7.9
CC(=C=CS)/C=C/O -> C/C(C#CS)=C\CO | 81.6 | +6.7